Easiest reactions found, calculated (gas phase, no zero-point energy; reactants and products apart; closed-shell steps only; from a machine-learned potential)

# CCOC1=CCNC(Cl)=C1
→ C=C/C(=C\C(=N)Cl)OCC: ΔE +38 ± 3 kJ/mol; barrier 124 ± 3 kJ/mol
→ CCOC1=CC(Cl)=NCC1: ΔE -37 ± 3 kJ/mol; barrier 191 ± 3 kJ/mol
→ CCOC1=C[CH-][NH+]=C(Cl)C1: ΔE +102 ± 3 kJ/mol; barrier 232 ± 3 kJ/mol
→ CCOC1=CC(Cl)NC=C1: ΔE -45 ± 3 kJ/mol; barrier 235 ± 3 kJ/mol
→ CCOC1=CCN=C=C1.Cl: ΔE +244 ± 3 kJ/mol; barrier 268 ± 3 kJ/mol
→ CCOC1=C[C@@H](Cl)N2C[C@H]12: ΔE +71 ± 3 kJ/mol; barrier 317 ± 3 kJ/mol

# CC1CCC(=C=C=S)C1
→ C=CCCC(=C)C=C=S: ΔE +43 ± 3 kJ/mol; barrier 271 ± 3 kJ/mol
→ C[C@@]12CC[C@]1(C=C=S)C2: ΔE +84 ± 3 kJ/mol; barrier 373 ± 3 kJ/mol

# C/C(CCl)=N/P
→ C=C(C)N=P.Cl: ΔE +78 ± 2 kJ/mol; barrier 195 ± 2 kJ/mol

# CO[C@@]1(F)C=CC[C@@H]1N
→ COC1=CC=CC1N.F: ΔE +72 ± 3 kJ/mol; barrier 185 ± 3 kJ/mol
→ C=O.NC1CCC=C1F: ΔE +86 ± 3 kJ/mol; barrier 243 ± 3 kJ/mol
→ COC1(F)C=CC=C1.N: ΔE +91 ± 3 kJ/mol; barrier 260 ± 3 kJ/mol
→ C=CCC(F)(C=N)OC: ΔE +67 ± 3 kJ/mol; barrier 297 ± 3 kJ/mol
→ CO/C(F)=C\CCC=N: ΔE +76 ± 3 kJ/mol; barrier 346 ± 3 kJ/mol

# C=C=C1C=C[SiH2]C=C1C
→ C=Cc1cc[siH]cc1C: ΔE -51 ± 3 kJ/mol; barrier 252 ± 3 kJ/mol
→ C=C1C2=CC1[SiH2]C=C2C: ΔE +179 ± 3 kJ/mol; barrier 273 ± 3 kJ/mol

# CC1NC[SiH2]1.CNCCP
→ CC(C)NC[SiH2]NCCP: ΔE -208 ± 3 kJ/mol; barrier 272 ± 3 kJ/mol
→ CCNC(C)[SiH2]NCCP: ΔE -202 ± 3 kJ/mol; barrier 280 ± 3 kJ/mol
→ CC([SiH2]CN)N(C)CCP: ΔE -106 ± 3 kJ/mol; barrier 306 ± 9 kJ/mol

# C#CN/C=C/C.CNCBr
→ C=C=N/C=C/C.CNCBr: ΔE -62 ± 3 kJ/mol; barrier 130 ± 3 kJ/mol

# CCC(=C=N)CC(C)Br
→ Br.CC[C@@]1(C#N)C[C@H]1C: ΔE -1 ± 3 kJ/mol; barrier 200 ± 3 kJ/mol
→ Br.C/C=C/C(=C=N)CC: ΔE +73 ± 3 kJ/mol; barrier 213 ± 3 kJ/mol
→ Br.C=CCC(=C=N)CC: ΔE +98 ± 3 kJ/mol; barrier 222 ± 3 kJ/mol
→ C=C(C)Br.CCC#CN: ΔE +154 ± 3 kJ/mol; barrier 269 ± 3 kJ/mol
→ CC[C@@H](C#N)C[C@@H](C)Br: ΔE -113 ± 3 kJ/mol; barrier 273 ± 3 kJ/mol
→ CC[C@@H](C#N)C[C@H](C)Br: ΔE -112 ± 3 kJ/mol; barrier 280 ± 3 kJ/mol
→ C.C=C(C#N)CC(C)Br: ΔE -27 ± 3 kJ/mol; barrier 339 ± 3 kJ/mol
→ C=C(C#N)CC.CCBr: ΔE -11 ± 3 kJ/mol; barrier 342 ± 3 kJ/mol